Isomers by computed energy, kJ/mol (gas phase, no zero-point energy; best shapes found; ±3 kJ/mol)

| isomer | energy |
|---|---|
| C=C=C1C(O)SC(=O)C1(C)C | 0 |
| C=C=C(C=O)C(C)C(=S)OC | 85 |
| C=C=C1C(C)=C(OC)SC1O | 110 |
| C=C=C(C=O)/C(C)=C(\S)OC | 154 |

| isomer | energy |
|---|---|
| N#CCC(CCl)CC=O | 0 |
| N=C1CC(CCl)C=CO1 | 22 |
| N#CCC(/C=C\O)CCl | 38 |
| N=C=CC(CCl)CC=O | 119 |
| O=CC[C@@H]1C[C]N[C@@H]1Cl | 160 |
| O[C@@H]1C[C@H](CCl)C=C=N1 | 196 |

| isomer | energy |
|---|---|
| CC(S)CCCOC=O | 0 |
| OC[C@@H]1C[C@@H](S)C[C@H]1O | 24 |
| CC(CCCO)SC=O | 28 |
| O=CCC(S)CCCO | 59 |
| OCCC[C@@H]1C[C@H](O)S1 | 73 |

| isomer | energy |
|---|---|
| NC1=NC(O)N=N1 | 0 |
| Nc1ncn(O)n1 | 68 |
| Nc1ncn([O-])[nH+]1 | 115 |
| N=c1ncn(O)[nH]1 | 151 |
| N=c1[n-][n+](O)c[nH]1 | 186 |